Computed barriers for different R in [R]c1ccco1 with furan (addition) (gas phase, electronic energies; relative to separate molecules; closed-shell steps only; lowest routes found; ±0.5 kcal/mol)

R = methyl: Cc1ccco1.c1ccoc1 → C[C@@H]1C=C[C@@H](c2ccoc2)O1

R,barrier / kcal/mol,reaction energy / kcal/mol
trifluoromethyl,56,-9
formyl,56,-1
4-chlorophenyl,56,0
oxiranyl,58,-4
methyl,58,-3